Computed reactions and their energies (electronic energies, gas phase; products apart; machine-learned potential, ±0.8 kcal/mol)

CCC1(N)CCCC(=O)C1=O

| product | reaction energy (kcal/mol) | kind |
|---|---|---|
| CCC(=N)CCCC(O)=C=O | 32 |  |
| CC[C@@]12CCCC(=O)[C@]1(O)N2 | 10 |  |
| C/C=C(/N)CCCC(O)=C=O | 37 |  |
| C=CCC(N)(CC)C(=O)C=O | 24 |  |
| C=CCC(N)(CC)C(O)=C=O | 40 |  |
| CCCC(=O)C(=O)C(=N)CC | 13 |  |
| CC.N=C1CCCC(=O)C1=O | 21 | loss of ethane |